Lowest calculated barriers found (electronic energies, gas phase; relative to the pair in contact; products in contact; machine-learned potential, ±0.8 kcal/mol)

# C=[N+]([O-])[O-].CC(=O)/C=C/CCl

| product | barrier (kcal/mol) | reaction energy (kcal/mol) |
|---|---|---|
| C=CC(C[N+](=O)[O-])C(C)=O.[Cl-] | 18 | -33 |